Computed reactions, easiest found (gas phase, no zero-point energy; products apart; ±0.4 kcal/mol)

reactant: NC(=O)C[C]O
product: C=C(N)O.[C-]#[O+]
barrier: 5.5 kcal/mol
reaction energy: -25.7 kcal/mol

reactant: NC(=O)C[C]O
product: NC(=O)C=C=O.[H][H]
barrier: 43.0 kcal/mol
reaction energy: -16.8 kcal/mol

reactant: NC(=O)C[C]O
product: N=C(O)C[C]O
barrier: 52.2 kcal/mol
reaction energy: +16.9 kcal/mol